Calculated reactions, lowest barriers found (gas phase, no zero-point energy; products apart; closed-shell steps only)

reaction, barrier, reaction energy (eV)
O=C=C1OCCSC1Cl>>O=C(Cl)C1=CSCCO1  0.92 ± 0.03  -1.17 ± 0.03
O=C=C1OCCSC1Cl>>C=CSC(Cl)C(=O)C=O  2.32 ± 0.03  -0.18 ± 0.03
O=C=C1OCCSC1Cl>>O=C/C(=C\Cl)OCC=S  2.49 ± 0.03  +0.51 ± 0.03
O=C=C1OCCSC1Cl>>O=C[C@]12O[C@H]1CS[C@H]2Cl  2.56 ± 0.03  -0.29 ± 0.03
O=C=C1OCCSC1Cl>>O=C/C(=C/Cl)OCC=S  2.60 ± 0.03  +0.41 ± 0.03
O=C=C1OCCSC1Cl>>C=COC(=C=O)C(S)Cl  3.41 ± 0.09  +0.82 ± 0.03
O=C=C1OCCSC1Cl>>O=C=C=C(Cl)SCCO  3.65 ± 0.03  +0.32 ± 0.03
C=C/C=C/COC(C=C)SC>>C=CC(=O)SC.C=CCC=C  2.14 ± 0.03  -0.09 ± 0.03
C=C/C=C/COC(C=C)SC>>C=C[C@H]1C=CO[C@H](SC)CC1  2.23 ± 0.03  -0.61 ± 0.03
C=C/C=C/COC(C=C)SC>>C=C[C@H]1C=CO[C@@H](SC)[C@H]1C  2.32 ± 0.03  -0.88 ± 0.03
C=C/C=C/COC(C=C)SC>>C=C=COC/C=C/C=C.CS  3.28 ± 0.03  +1.62 ± 0.03
C=C(ON)C(C)(CN)OC>>C/C(CN)=C(\C)ON.C=O  2.36 ± 0.03  +0.53 ± 0.03
C=C(ON)C(C)(CN)OC>>C=N.CO/C(C)=C(/C)ON  2.53 ± 0.03  +1.10 ± 0.03
C=C(ON)C(C)(CN)OC>>C=C(CN)C(=C)ON.CO  3.04 ± 0.03  +0.73 ± 0.03
C=C(ON)C(C)(CN)OC>>CO[C@]1(C)CN[C@]1(C)ON  3.17 ± 0.03  +0.15 ± 0.03
C=C(ON)C(C)(CN)OC>>CO[C@](C)(CN)[C@@]1(C)NO1  3.61 ± 0.03  -0.07 ± 0.03
C=C(ON)C(C)(CN)OC>>C=C(ON)C(C)OC.C=N  4.45 ± 0.03  +1.00 ± 0.03
C=C(ON)C(C)(CN)OC>>C=C(C)C(CN)(OC)ON  4.86 ± 0.03  0.00 ± 0.03
NC1=CC(O)CS1>>Nc1cccs1.O  2.33 ± 0.02  -0.05 ± 0.02
NC1=CC(O)CS1>>[NH2+]=C1CC([O-])CS1  2.44 ± 0.02  +1.74 ± 0.02
NC1=CC(O)CS1>>NC1(O)C=CCS1  2.47 ± 0.02  +0.05 ± 0.02
NC1=CC(O)CS1>>CS/C(N)=C\C=O  2.71 ± 0.02  +0.31 ± 0.02
NC1=CC(O)CS1>>C/C(O)=C\C(N)=S  2.80 ± 0.02  -0.13 ± 0.02
NC1=CC(O)CS1>>N=C=CC(O)CS  2.96 ± 0.02  +1.11 ± 0.02